Computed barriers and reaction energies (gas phase, no zero-point energy; relative to separate molecules; ±0.8 kcal/mol)

CSC[C:1](OC(C)=O)=[O:2].O[NH2:3]>>CSC[C:1](OC(C)=O)([OH:2])[NH:3]O
broken N3–H4; formed C1–N3, O2–H4
reaction energy -12.2 kcal/mol   barrier 29.6 kcal/mol

CSCC(=O)O[C:1](C)=[O:2].O[NH2:3]>>CSCC(=O)O[C:1](C)([OH:2])[NH:3]O
broken N3–H4; formed C1–N3, O2–H4
reaction energy -10.1 kcal/mol   barrier 33.6 kcal/mol

CSCC(=O)O[C:1](C)=[O:2].N[OH:3]>>CSCC(=O)O[C:1](C)([OH:2])[O:3]N
broken O3–H4; formed C1–O3, O2–H4
reaction energy -10.5 kcal/mol   barrier 37.9 kcal/mol